Computed reactions, easiest found (gas phase, electronic energies; reactants and products apart; closed-shell steps only)

Start: O=C1CN(S)CO1

| product | barrier (kcal/mol) | reaction energy (kcal/mol) |
|---|---|---|
| O=C1C[N+]([S-])=CO1.[H][H] | 50.7 ± 0.5 | 33.7 ± 0.5 |
| O=C1CN(CO)S1 | 52.5 ± 0.5 | 13.4 ± 0.5 |
| C=[N+]([S-])CC(=O)O | 64.0 ± 0.5 | 6.6 ± 0.5 |
| C=C(O)OCN=S | 68.3 ± 0.5 | 44.8 ± 2.1 |
| O=CCN(S)C=O | 74.6 ± 0.5 | 5.0 ± 0.5 |
| OC1=CN(S)CO1 | 85.5 ± 0.5 | 29.1 ± 0.5 |

Start: CO/C(C)=N\N.Cc1nc(F)c(O)o1

| product | barrier (kcal/mol) | reaction energy (kcal/mol) |
|---|---|---|
| CO[C@@H](C)N(N)[C@]1(F)N=C(C)OC1=O | 28.0 ± 1.0 | -23.9 ± 1.0 |

Start: CCC(=O)OC(F)=S

| product | barrier (kcal/mol) | reaction energy (kcal/mol) |
|---|---|---|
| CC=C=O.O=C(F)S | 26.5 ± 0.6 | 17.3 ± 0.6 |
| O=C1CCC(F)(S)O1 | 68.4 ± 0.6 | -15.1 ± 0.6 |

Start: CC/C=C(/C)C1=C(C)N1

| product | barrier (kcal/mol) | reaction energy (kcal/mol) |
|---|---|---|
| CCC/C(C)=C1N=C\1C | 40.9 ± 0.6 | -18.8 ± 0.6 |

Start: C#CC(CC)C(=S)SN

| product | barrier (kcal/mol) | reaction energy (kcal/mol) |
|---|---|---|
| CCc1ccsc1SN | 46.5 ± 0.7 | -42.3 ± 0.6 |
| CCC1=C=CSC1SN | 53.9 ± 0.6 | 30.8 ± 0.6 |
| C#C/C=C(\S)SN.C=C | 54.6 ± 0.7 | 33.9 ± 0.6 |
| C#C/C(CC)=C(\S)SN | 58.8 ± 0.6 | 6.5 ± 0.6 |
| CCC1(SN)C=C=CS1 | 66.0 ± 0.6 | 33.1 ± 2.1 |

Start: CC(C)=C=C(O)C(=N)N

| product | barrier (kcal/mol) | reaction energy (kcal/mol) |
|---|---|---|
| CC(C)=CC(=O)C(=N)N | 49.4 ± 0.6 | -23.7 ± 0.6 |
| CC(C)C#CO.N#CN | 61.9 ± 0.6 | 33.4 ± 0.6 |
| C.CC#CC(=O)C(=N)N | 80.4 ± 0.6 | 10.9 ± 0.6 |
| CC1(C)C=C(O)C(N)=N1 | 100.6 ± 0.7 | -29.2 ± 0.6 |

Start: CC1C[SiH2]C1

| product | barrier (kcal/mol) | reaction energy (kcal/mol) |
|---|---|---|
| C=CC.C=[SiH2] | 64.5 ± 2.0 | 48.7 ± 0.3 |

Start: C=CN(C)C(O)(O)COC

| product | barrier (kcal/mol) | reaction energy (kcal/mol) |
|---|---|---|
| C=CN(C)C(=O)COC.O | 39.7 ± 0.7 | -0.9 ± 0.7 |
| C=CNC.COCC(=O)O | 43.3 ± 0.7 | 2.2 ± 0.7 |
| COCC1(O)OCCN1C | 83.8 ± 0.7 | -4.3 ± 0.7 |
| C/N=C(\O)COC.C=CO | 86.0 ± 0.7 | 16.9 ± 0.7 |

Start: CC#CC[SiH3].N=CC=C=O

| product | barrier (kcal/mol) | reaction energy (kcal/mol) |
|---|---|---|
| CC#CC[SiH2]N/C=C\C=O | 25.9 ± 0.7 | -51.0 ± 0.7 |
| Cc1c(C[SiH3])[nH]ccc1=O | 26.8 ± 0.7 | -75.2 ± 0.7 |
| CC#CC([SiH3])C(=O)/C=C\N | 57.9 ± 0.7 | -34.5 ± 0.7 |

Start: CN(C)N1CCCOC1

| product | barrier (kcal/mol) | reaction energy (kcal/mol) |
|---|---|---|
| [CH]N(CCCO)N(C)C | 61.6 ± 0.6 | 38.1 ± 0.6 |
| CCCN(C=O)N(C)C | 87.2 ± 2.1 | -18.9 ± 0.6 |

Start: C=CC/C=N/C.N/N=C1/O[SiH2]1

| product | barrier (kcal/mol) | reaction energy (kcal/mol) |
|---|---|---|
| C/N=C/C[C@@H](C)[C@@]1(N=N)O[SiH2]1 | 23.3 ± 0.8 | -28.1 ± 0.8 |

Start: C=NC1(Cl)CCC1=N

| product | barrier (kcal/mol) | reaction energy (kcal/mol) |
|---|---|---|
| C/N=C(\Cl)CCC#N | 34.2 ± 0.6 | -28.3 ± 0.6 |
| C=NC1=CCC1=N.Cl | 41.4 ± 0.6 | 21.3 ± 0.6 |
| N=C1CCCN=C1Cl | 52.3 ± 2.1 | -28.0 ± 0.6 |
| C=CC(=N)/C(Cl)=N\C | 58.9 ± 2.1 | -3.0 ± 0.6 |
| C=C=N.C=NC(=C)Cl | 65.5 ± 0.6 | 27.3 ± 0.6 |
| C=N.N=C1CC=C1Cl | 69.5 ± 2.1 | 25.4 ± 0.6 |
| C=NC(Cl)CCC#N | 74.5 ± 0.6 | -22.4 ± 0.6 |
| C=NC1(Cl)CC=C1N | 83.6 ± 0.6 | 2.8 ± 0.6 |
| C=NC(Cl)(C#N)CC | 85.8 ± 0.6 | -15.4 ± 0.6 |